[4+2] cycloaddition, calculated barrier and reaction energy (gas phase, no zero-point energy; relative to separate molecules; ±0.8 kcal/mol)

(barrier, reaction energy; kcal/mol)
FC1=CC=CC1.OC#CC1C=C1 | OC#C[C@@H]1[C@H]2[C@@H]1[C@@]1(F)C=C[C@@H]2C1 | 12.9 | -44.9
C/N=C(\Cl)C=N.S=CC#CSS | C/N=C(\Cl)C1NC(SS)=C=CS1 | 15.9 | -19.9
C#C/C=C(/C)F.CC(=N)C1=CC1 | CC(=N)[C@@]12C[C@@H]1C=C=C[C@@]2(C)F | 16.6 | -43.8
B[Si]1(C)CC1=C.Clc1ccco1 | B[Si@@]1(C)C[C@@]12C[C@]1(Cl)C=C[C@H]2O1 | 18.0 | -23.6
C/N=C(\Cl)C=N.S=CC#CSS | C/N=C(\Cl)C1NSC=C=C1SS | 18.6 | -9.5
C=N/C(Cl)=C\F.CCC1=NC1C | CC[C@@]12CN=C(Cl)[C@H](F)N1[C@H]2C | 18.6 | -55.3
FC1=CC=CC1.OC#CC1C=C1 | OC1=C(C2C=C2)[C@@]2(F)C=C[C@@H]1C2 | 19.6 | -46.8
C=C(Cl)C1C=N1.C=C=C=C1CN1 | C=C(Cl)[C@@H]1[C@@H]2CC#C[C@]3(CN3)N12 | 20.8 | -25.2
C=C(Cl)C1C=N1.C=C=C=C1CN1 | Cl[C@@]1([C@@H]2C=N2)CC#C[C@@]2(CN2)C1 | 28.0 | -26.1
O=C=NC1=CC1.PCC/C=C/S | O=C1N=C2C[C@@H]2[C@H](S)[C@H]1CCP | 28.5 | -33.5
C#CC=N.CC1=C(Cl)PC1 | C[C@@]12CP[C@]1(Cl)C=C=CN2 | 31.7 | -14.1
C=COC(C)Br.F/C=C1\C=CS1 | C[C@@H](Br)O[C@@H]1C[C@H]2C=C(S2)[C@H]1F | 35.3 | 1.6